Computed reactions and their energies (gas phase, electronic energies; products apart, ions in contact; closed-shell steps only; machine-learned potential)

COC(C)(C)COC=N
- C#N.COC(C)(C)CO: ΔE = 11 ± 1 kcal/mol  (loss of hydrogen cyanide)
- C=C(C)COC=N.CO: ΔE = 18 ± 1 kcal/mol  (loss of methanol)
- COC(C)(C)CO.[C-]#[NH+]: ΔE = 26 ± 1 kcal/mol
- COC(C)(C)CNC=O: ΔE = -19 ± 1 kcal/mol  ([1,3] shift of a group)
- COC(C)(C)C.N=C=O: ΔE = -10 ± 1 kcal/mol  (loss of isocyanic acid)
- CO[C@]1(C)CO[C@@H](N)C1: ΔE = -2 ± 1 kcal/mol
- C=O.COC(C)(C)C=N: ΔE = 23 ± 1 kcal/mol  (loss of formaldehyde)
CSCCN=[N+]=[N-]
- CSCC=N.N#N: ΔE = -53 ± 1 kcal/mol  (loss of nitrogen)
- C=NCSC.N#N: ΔE = -44 ± 1 kcal/mol  (loss of nitrogen)
- C=CSC.[N-]=[N+]=N: ΔE = 16 ± 1 kcal/mol
- CSC/C=N\N=N: ΔE = 14 ± 1 kcal/mol  ([1,4] hydrogen shift)
C[Si](C)(C)C(N)C(=O)NCC=O
- C[Si](C)(C)C(N)C(=O)N/C=C\O: ΔE = 4 ± 1 kcal/mol
- C[Si](C)(C)/C(N)=C(/[O-])[NH2+]CC=O: ΔE = 43 ± 1 kcal/mol  ([1,3] hydrogen shift)
- C[Si](C)(C)CN.O=C=NCC=O: ΔE = 26 ± 1 kcal/mol
N/N=C1/CC1=C=O
- C=C(C=C=O)N=N: ΔE = -25 ± 1 kcal/mol
- N=N[C]CC=C=O: ΔE = -2 ± 1 kcal/mol
- N=NC1=C(C=O)C1: ΔE = 17 ± 1 kcal/mol  ([1,5] hydrogen shift)
CON=C=C=NO
- C=O.N#C/C=N\O: ΔE = -62 ± 1 kcal/mol  (loss of formaldehyde)
- C[O-].N#CC#[N+]O: ΔE = 21 ± 2 kcal/mol  (dissociation)
CSC1=C(CCl)C1C=S
- CSC(=C=CCl)/C=C/S: ΔE = -12 ± 1 kcal/mol
- CS[C@]12/C(=C\Cl)[C@@H]1[C@@H]2S: ΔE = 10 ± 1 kcal/mol
- C=C1C(C=S)=C1SC.Cl: ΔE = 17 ± 1 kcal/mol  (loss of hydrogen chloride)
CC(C)C(N)C(=O)NCCN
- CC(C)=CC(=O)NCCN.N: ΔE = 14 ± 1 kcal/mol  (loss of ammonia)
- CC(C)CN.NCCN=C=O: ΔE = 21 ± 1 kcal/mol
- CCC.N=CC(=O)NCCN: ΔE = 20 ± 1 kcal/mol
- C=NC(=O)C(N)C(C)C.CN: ΔE = 35 ± 1 kcal/mol  (loss of methylamine)
C/C(=C/[SiH3])OC(C)N
- CC(=O)C[SiH3].CC=N: ΔE = 5 ± 1 kcal/mol
- C=CN.CC(=O)C[SiH3]: ΔE = 8 ± 1 kcal/mol
- C#CC.CC(N)O[SiH3]: ΔE = 12 ± 1 kcal/mol
C[C@]1(O)C(=O)C[C@H]1O
- C/C(O)=C(/O)CC=O: ΔE = -5 ± 1 kcal/mol
- C=C(O)C(C)(O)C=O: ΔE = -3 ± 1 kcal/mol
- C/C(O)=C/O.C=C=O: ΔE = 21 ± 1 kcal/mol  (retro-[2+2] cycloaddition)
- CC1(O)C=CC1=O.O: ΔE = 16 ± 1 kcal/mol  (loss of water)
- CC(O)C(=O)CC=O: ΔE = -10 ± 1 kcal/mol
- C=C1C(=O)CC1O.O: ΔE = 18 ± 1 kcal/mol  (loss of water)
- CC(=O)C(C)(O)C=O: ΔE = -14 ± 1 kcal/mol
C=C[C@H](N)[C@@](O)(Cl)NC
- C=CC(N)C(=O)NC.Cl: ΔE = -2 ± 1 kcal/mol  (loss of hydrogen chloride)
- C=CC(N)C(=O)Cl.CN: ΔE = 14 ± 1 kcal/mol  (loss of methylamine)
O=C=C(Cl)C1CCCN1
- [O-]/C=C(\Cl)C1CCC=[NH+]1: ΔE = 25 ± 1 kcal/mol  ([1,5] hydrogen shift)
- O=C[C@]1(Cl)[C@H]2CCN[C@H]21: ΔE = -3 ± 1 kcal/mol
- C1=CNCC1.OC#CCl: ΔE = 55 ± 1 kcal/mol
- O=C1CCCNC=C1Cl: ΔE = -19 ± 1 kcal/mol  ([1,3] shift of a group)
- OC1=C(Cl)[C@H]2C[C@@H]1CN2: ΔE = -10 ± 1 kcal/mol
- C=NC(CC)C(Cl)=C=O: ΔE = 11 ± 1 kcal/mol
- CCC/N=C\C(Cl)=C=O: ΔE = 9 ± 1 kcal/mol
NC(=O)C(N)C(=O)NCc1ccc(Cl)cc1
- N=Cc1ccc(Cl)cc1.NC(=O)C(N)[C]O: ΔE = 83 ± 1 kcal/mol